Calculated relative energies of isomers, kcal/mol (electronic energies, gas phase; best shapes found; from a machine-learned potential, ±0.6 kcal/mol)

C1NC2(CNNC2)CO1  0.0
C=NC1(CO)CNNC1  7.8
C=NC1(CO)[CH-]N[NH2+]C1  75.3

CC1([SiH3])CNCOC1=O  0.0
C=NCC([SiH3])C(=O)OC  12.9
COC1=C([SiH3])CNCO1  25.0

CC(=O)OC(=S)CC=N  0.0
C=C(O)OC(=S)CC=N  18.2
C=C(O)O/C(S)=C/C=N  25.8

C/C1=C/CO/N=C(/C)CS1  0.0
C/C1=N/OC/C=C(\C)SC1  14.3
C=C=C(C)SC/C(C)=N\O  15.8
C=C[C@@]1(C)SC[C@@]1(C)N=O  18.2

CNC(=S)CC=O  0.0
NC/C(S)=C\C=O  13.8
NCC(=S)CC=O  14.6
O=CCC1(S)CN1  27.8
O[C@@H]1C[C@]2(CN2)S1  34.0
O/C=C/C1(S)CN1  37.2
O[C@@H]1C[C@]2(S)CN12  40.5

CS[C@@H]1SC[C@@H](O)[C@@H]1F  0.0
CSS[C@@H](C)[C@H](F)C=O  4.3
CSC(SC)C(F)C=O  13.2
CSC(SC)/C(F)=C\O  18.8